Calculated reaction energies (gas phase, no zero-point energy; reactants and products apart; from a machine-learned potential, ±3 kJ/mol)

NC(O)O[CH:3]=[CH2:2].OCC(F)(S)[SH:1]>>N[C@@H](O)O[C@H:3]([S:1][C@@](F)(S)CO)[CH3:2]
broken S1-H4; formed S1-C3, H4-C2
ΔE -93 kJ/mol

N1N2N1[CH:2]=[CH:1]2.O=C(Br)[C:3]#C[OH:4]>>O=C(Br)[C:3](=C=[O:4])[CH:1]1N2NN2[CH2:2]1
broken O4-H5; formed C1-C3, C2-H5
ΔE -335 kJ/mol

C1=CN2N1[NH:1]2.O=[C:2](C#CO)[Br:3]>>O=[C:2](C#CO)[N:1]1N2C=CN21.[BrH:3]
broken N1-H4, C2-Br3; formed N1-C2, H4-Br3
ΔE 2 kJ/mol

C[C@:1](SC(=S)C[C@H]1CO1)([NH2:2])[Br:3]>>C[C:1](SC(=S)CC1CO1)=[NH:2].[BrH:3]
broken C1-Br3, N2-H4; formed Br3-H4
ΔE 60 kJ/mol

C[C@@:1](Br)([NH2:2])[S:3]C(C[C@H]1CO1)=[S:4]>>C1OC1CC(=[S:3])[SH:4].C[C:1](Br)=[NH:2]
broken C1-S3, N2-H5; formed S4-H5
ΔE 55 kJ/mol

N[C@:2](Br)([CH3:1])[S:3]C(C[C@H]1CO1)=[S:4]>>C1OC1CC(=[S:3])[SH:4].N[C:2](Br)=[CH2:1]
broken C1-H5, C2-S3; formed S4-H5
ΔE 97 kJ/mol

C[C@](N)(Br)SC(=S)[CH2:1][C@H:2]1C[O:3]1>>CC(N)(Br)SC(=S)/[CH:1]=[CH:2]/C[OH:3]
broken C1-H4, C2-O3; formed O3-H4
ΔE -39 kJ/mol

C[C@](N)(Br)SC(=S)[CH2:1][C@H:2]1C[O:3]1>>CC(N)(Br)SC(=S)/[CH:1]=[CH:2]\C[OH:3]
broken C1-H4, C2-O3; formed O3-H4
ΔE -44 kJ/mol

C[C@](N)(Br)SC(=[S:1])[CH2:2][C@H]1CO1>>C[C@](N)(Br)S/C([SH:1])=[CH:2]/[C@H]1CO1
broken C2-H3; formed S1-H3
ΔE 36 kJ/mol